[R]CSSC (loss of methanethiol): computed barriers against R (electronic energies, gas phase; products apart; closed-shell steps only; lowest routes found; ±0.5 kcal/mol)

R = silyl: CSSC[SiH3] → CS.[SiH3]C=S

| R | barrier relative to R = H (kcal/mol) | reaction energy (kcal/mol) |
|---|---|---|
| formyl | -14.7 | 29.9 |
| acetyl | -13.4 | 30.0 |
| carboxy | -13.2 | 31.6 |
| methoxycarbonyl | -12.0 | 32.4 |
| methylsulfonyl | -9.6 | 33.3 |
| cyano | -9.3 | 33.0 |
| nitro | -9.2 | 33.9 |
| dihydroxyboryl | -8.3 | 32.7 |
| carbamoyl | -7.4 | 29.6 |
| silyl | -6.0 | 32.2 |
| 4-chlorophenyl | -5.1 | 24.2 |
| trimethylsilyl | -5.0 | 31.8 |
| dimethylphosphino | -4.8 | 26.7 |
| trifluoromethyl | -4.8 | 35.1 |
| 4-pyridyl | -4.7 | 27.5 |
| trifluoromethoxy | -4.5 | 24.4 |
| 4-(trifluoromethyl)phenyl | -4.2 | 26.8 |
| 2-thienyl | -3.9 | 23.1 |
| isopropenyl | -3.8 | 23.6 |
| acetamido | -3.8 | 17.6 |
| fluoromethyl | -3.3 | 30.5 |
| 2-furyl | -3.2 | 25.0 |
| difluoromethyl | -3.0 | 32.9 |
| 4-methylphenyl | -2.5 | 25.3 |
| oxiranyl | -2.4 | 28.0 |
| 4-methoxyphenyl | -2.1 | 24.1 |
| bromo | -1.5 | 28.0 |
| chloro | -1.1 | 26.9 |
| 4-aminophenyl | -0.8 | 23.6 |
| cyanomethyl | -0.5 | 31.6 |
| tert-butyl | -0.3 | 27.3 |
| methoxymethyl | -0.2 | 29.7 |
| carboxymethyl | -0.1 | 30.4 |
| H | 0.0 | 32.5 |
| benzyl | 0.0 | 28.8 |
| hydroxy | 0.5 | 14.0 |
| phenoxy | 0.6 | 17.9 |
| ethyl | 0.6 | 27.7 |
| isopropyl | 0.6 | 28.1 |
| allyl | 0.7 | 28.6 |
| 2-oxopropyl | 0.7 | 30.0 |
| dimethylamino | 0.9 | 9.0 |
| methyl | 1.1 | 27.8 |
| aminomethyl | 1.2 | 29.2 |
| propargyl | 1.2 | 30.1 |
| fluoro | 1.9 | 23.9 |
| acetoxy | 2.3 | 24.3 |
| amino | 2.6 | 12.5 |
| 2-hydroxyethyl | 2.6 | 27.9 |
| methoxy | 3.1 | 13.9 |
(R = H: 71.0 kcal/mol)